Isomers by computed energy, kcal/mol (electronic energies, gas phase; best shapes found; machine-learned potential)

C/C=C1\C=CNC1 < C=CC1=CCNC1 < C1=C2CNCC2C1
0.0, 5.9 ± 0.5, 29.2 ± 0.5

CBS/C(=C/C)C(C)=S < C=C/C(SBC)=C(\C)S < C=C/C(SBC)=C(/C)S < CBSC1=CCC1(C)S
0.0, 0.2 ± 0.7, 0.6 ± 0.6, 8.7 ± 0.6

CCS/N=C(/C)C(C)OC < C/C=C(\C)N(CO)SCC < CCSN1[C@H](C)[C@@]1(C)OC < C/C=C(\C)N(OC)SCC
0.0, 3.0 ± 0.7, 19.9 ± 0.7, 40.4 ± 0.7

COC=C=C=CC=O < C=C(C#COC)C=O < COC#CC1=CC1O
0.0, 2.9 ± 0.3, 41.7 ± 0.3

NP1OC(=O)CC1O < CC(=O)OP(=[NH2+])=C[O-] < C=C(O)OP(=[NH2+])=C[O-]
0.0, 6.9 ± 0.6, 32.3 ± 0.6

CC1OCCC1=N < CC1OCC=C1N < C=C/C(N)=C\CO < C=C[C@]1(N)O[C@@H]1C < C=C[C@]1(N)O[C@H]1C
0.0, 2.9 ± 0.5, 13.2 ± 0.5, 19.8 ± 0.5, 20.3 ± 0.5

CC(=S)/C(C=S)=C(\C)O < CC(C)(O)C1=CSC1=S < CC(C)(O)C(=C=S)C=S < CC1(O)CC1(C=S)C=S
0.0, 12.2 ± 0.6, 13.6 ± 0.6, 20.9 ± 0.7

C[C@H]1CC[C@H](S)C1=O < C[C@H]1[C@@H](C)C(=O)[C@H]1S < C=C[C@H]1S[C@]1(O)CC < C=CC(S)/C(O)=C/C < C=C[C@]1(O)[C@@H](C)[C@H]1S
0.0, 18.5 ± 0.6, 25.1 ± 0.6, 28.5 ± 0.6, 38.7 ± 0.6

O=CNCC(=O)C[SiH3] < C/N=C/OC(=O)C[SiH3] < N=CCOC(=O)C[SiH3] < C=NCOC(=O)C[SiH3] < O=C(C[SiH3])OC1CN1
0.0, 11.7 ± 0.6, 12.1 ± 0.6, 17.9 ± 0.6, 27.2 ± 0.6

COC(=O)c1cc[nH]c1 < COC(=O)C1=CCN=C1 < COC(=O)C1=CN=CC1 < [C-]#[N+]C/C=C/C(=O)OC
0.0, 17.6 ± 0.6, 17.9 ± 0.6, 41.0 ± 0.6